[1,3] hydrogen shift, calculated (electronic energies, gas phase; closed-shell steps only; from a machine-learned potential)

(barrier, reaction energy; eV)
- CC(=C/N)/C=C/CS → C/C(C=[NH2+])=C\CC[S-]: 2.07 ± 0.09, +1.83 ± 0.09
- O=CC1CP1CCl → O/C=C1/CP1CCl: 2.92 ± 0.02, +0.75 ± 0.02
- CCSCC(C)CC(=O)Br → CCSCC(C)/C=C(/O)Br: 3.37 ± 0.03, +0.94 ± 0.03
- C/C=C(/O)C(=S)CC → CCC(=O)C(=S)CC: 2.66 ± 0.03, -0.31 ± 0.02
- CC(=O)C([SiH3])Br → C=C(O)C([SiH3])Br: 3.02 ± 0.02, +0.49 ± 0.02
- CC(S)=C=C=CCO → CC(=S)C=C=CCO: 1.92 ± 0.03, -0.55 ± 0.02
- N=C(CCS)C(N)S → N=C(CCS)C([NH3+])[S-]: 1.50 ± 0.02, +0.58 ± 0.02
- C=C(F)[C@@H](C=O)O[C@](C)(N)O → C=C(F)/C(=C\O)OC(C)(N)O: 2.93 ± 0.03, +0.16 ± 0.03
- C/C=C(\C)C(C)(N)S → C/C=C(\C)C(C)([NH3+])[S-]: 1.32 ± 0.02, +0.87 ± 0.02
- CC[C@@]1(C)ON[C@@]1(S)Cl → CC[C@@]1(C)O[NH2+][C@@]1([S-])Cl: 1.32 ± 0.03, +0.66 ± 0.03
- N/C=C(/O)P → NCC(O)=P: 2.72 ± 0.02, -0.19 ± 0.02
- C#C/C(CC(=O)Cl)=C(\N)OC → C#CC(CC(=O)Cl)C(=N)OC: 2.60 ± 0.03, -0.20 ± 0.03
- CC(C)C(=O)C1=CS1 → CC(C)=C(O)C1=CS1: 3.11 ± 0.02, +0.26 ± 0.02
- NC1=C2CNC(CO1)O2 → N=C1OC[C@@H]2NC[C@H]1O2: 1.50 ± 0.03, -1.46 ± 0.03
- CC1(SN=O)CNC1=S → CC1(SN=O)CN=C1S: 2.16 ± 0.03, +0.56 ± 0.03